Calculated start, saddle point and product (gas phase, no zero-point energy; ±0.6 kcal/mol)

CC([SiH3])C/C(=C/S)CO → C=C(C=S)CC(C)[SiH3].O (loss of water)

Reactant (Å):
C 1.33 -0.08 -1.33
C 0.16 0.81 -0.93
Si -0.44 1.84 -2.38
C -1.01 -0.01 -0.35
C -0.64 -0.71 0.94
C -0.54 -2.04 1.00
S -0.05 -3.00 2.38
C -0.37 0.16 2.13
O 1.00 0.14 2.56
H 1.03 -0.78 -2.12
H 2.17 0.51 -1.71
H 1.69 -0.68 -0.50
H 0.49 1.52 -0.17
H -1.52 2.76 -1.95
H 0.67 2.63 -2.96
H -0.98 0.94 -3.43
H -1.86 0.65 -0.16
H -1.33 -0.75 -1.09
H -0.76 -2.65 0.13
H 0.61 -2.03 3.02
H -0.93 -0.20 2.99
H -0.68 1.19 1.93
H 1.55 0.32 1.79

Transition state (Å), 30.5 kcal/mol above it:
C 1.26 -0.19 -1.30
C 0.13 0.78 -0.94
Si -0.36 1.81 -2.43
C -1.09 0.05 -0.35
C -0.80 -0.67 0.94
C -0.56 -2.03 1.00
S 0.18 -2.82 2.31
C -0.62 0.07 2.14
O 1.08 -0.05 2.67
H 0.94 -0.87 -2.09
H 2.15 0.33 -1.65
H 1.54 -0.82 -0.45
H 0.50 1.49 -0.18
H -1.41 2.78 -2.06
H 0.80 2.54 -2.97
H -0.90 0.91 -3.48
H -1.90 0.77 -0.21
H -1.45 -0.68 -1.08
H -0.83 -2.63 0.14
H 1.01 -1.08 2.73
H -0.96 -0.40 3.05
H -0.72 1.14 2.11
H 1.61 0.11 1.88

Product (Å), at 5.4 kcal/mol:
C 1.13 -0.19 -1.22
C 0.01 0.81 -0.93
Si -0.45 1.77 -2.48
C -1.25 0.14 -0.35
C -0.98 -0.60 0.94
C -0.60 -2.01 0.84
S 0.25 -2.88 1.92
C -1.11 -0.01 2.14
O 2.10 -0.01 2.41
H 0.78 -0.99 -1.88
H 1.98 0.29 -1.70
H 1.50 -0.65 -0.30
H 0.38 1.53 -0.19
H -1.51 2.75 -2.19
H 0.73 2.48 -3.02
H -0.95 0.83 -3.50
H -2.01 0.90 -0.16
H -1.66 -0.56 -1.08
H -0.93 -2.51 -0.07
H 1.58 -0.82 2.49
H -0.92 -0.56 3.05
H -1.41 1.02 2.22
H 2.93 -0.22 2.85

Changing bonds at start, saddle and product (Å; atoms numbered as listed): S7–H20 1.34, 1.97, 2.52; C8–O9 1.43, 1.78, 3.22; O9–H20 2.26, 1.04, 0.96